Calculated relative energies of isomers, kJ/mol (gas phase, no zero-point energy; best shapes found; from a machine-learned potential)

CS/C=C/C(=O)CN  0
CSC/C=C(\[O-])C=[NH2+]  78 ± 2
CSCC1O/C1=C\N  149 ± 2
CSCC1[OH+]/C1=C/[NH-]  348 ± 2

C=CC(C)(N)NCNC  0
CNCN1[C@@H](C)[C@@]1(C)N  25 ± 3
C=[C-]C(C)([NH3+])NCNC  259 ± 3

C=CCCCCC=[OH+]  0
[CH2+]/C=C/CCCCO  18 ± 1
C=CCC[CH+]CCO  66 ± 1

C1=C2CC2CS1  0
CC1=C(C=S)C1  9 ± 2
C=C1C/C1=C/S  15 ± 2
CC1=CC/1=C\S  35 ± 2
CC12CC1=CS2  115 ± 2

C[C@@H]1[C@H](C)OCO[C@H]1O  0
C[C@H]1[C@H](C)OCO[C@@H]1O  1 ± 2
C[C@@H]1OCO[C@]1(C)CO  31 ± 2
C[C@H](C=O)[C@@H](C)OCO  46 ± 2
C/C(=C\O)C(C)OCO  73 ± 2

CC1CC[SiH2]C(=S)N1  0
CC1CC[SiH2]C(S)=N1  51 ± 2
C/C=C/C[SiH2]C(N)=S  57 ± 2
C=CCC[SiH2]C(N)=S  69 ± 2
C/C=N/C(=S)[SiH2]CC  97 ± 2
C/C=C/C[SiH2]C(=N)S  108 ± 2
CC(=N)CC[SiH2]C=S  115 ± 2
C=CCC[SiH2]C(=N)S  123 ± 2

CCC1=CC(C)(F)OC1  0
CCC#CC(C)(F)OC  150 ± 3
CCC(=C=C(C)F)OC  166 ± 3

ClCC1=NCSCC1Br  0
Cl/C=C1/NCSCC1Br  31 ± 3
CC(Br)/C(CCl)=N\C=S  54 ± 3
C=N[C@@]1(CCl)SC[C@H]1Br  70 ± 3
C=N/C(CCl)=C(/Br)CS  88 ± 3
C=N[C@@H](CCl)[C@H](Br)C=S  92 ± 3
C=N[C@@H](CCl)[C@@H](Br)C=S  96 ± 3
C=N/C(=C/Cl)C(Br)CS  101 ± 3
C=[N+]=C(CCl)C(Br)C[S-]  261 ± 9

S=S=C/C(Cl)=C/Cl  0
SSC1(Cl)C=C1Cl  123 ± 2
SSC1C(Cl)=C1Cl  133 ± 2
S=S1C2C(Cl)C21Cl  150 ± 2

C=CB(O)OC  0
COBC(C)=O  171 ± 2
C=C(O)BOC  174 ± 2
COB1CC1O  293 ± 2